Lowest calculated barriers found (gas phase, no zero-point energy; reactants and products apart; closed-shell steps only; machine-learned potential, ±0.7 kcal/mol)

C=C(C)C(N)=O.CC1(N2OO2)CO1
→ C/C(C[C@@H]1O[C@]1(C)N1OO1)=C(\N)O: barrier 54.9 kcal/mol; energy change -6.1 kcal/mol  (addition)

C#CCC(N)(O)CC(C)=O
→ C#CCC(N)=O.C=C(C)O: barrier 37.4 kcal/mol; energy change 11.2 kcal/mol
→ C#CCC(=O)CC(C)=O.N: barrier 39.9 kcal/mol; energy change 12.2 kcal/mol  (loss of ammonia)
→ C#CCC(=N)O.C=C(C)O: barrier 44.7 kcal/mol; energy change 22.9 kcal/mol
→ C=C=C.CC(=O)CC(N)=O: barrier 47.1 kcal/mol; energy change 0.3 kcal/mol
→ C#CC/C(N)=C/C(C)=O.O: barrier 51.7 kcal/mol; energy change 6.4 kcal/mol  (loss of water)
→ C=C=C.CC(=O)CC(=N)O: barrier 56.0 kcal/mol; energy change 12.9 kcal/mol
→ C#CCC(=N)CC(C)=O.O: barrier 56.3 kcal/mol; energy change 14.4 kcal/mol  (loss of water)
→ C#CCC(N)(O)/C=C(/C)O: barrier 73.5 kcal/mol; energy change 9.8 kcal/mol  ([1,3] hydrogen shift)

CC[SiH2]O.N#CNC(O)S
→ CC[SiH2]OC(=N)NC(O)S: barrier 50.4 kcal/mol; energy change -21.9 kcal/mol  (addition)